Partners for C=C=CCc1ccccc1: lowest calculated barriers found (gas phase, no zero-point energy; relative to the pair in contact; products in contact; closed-shell steps only; machine-learned potential, ±0.8 kcal/mol)

| partner | products | barrier (kcal/mol) | reaction energy (kcal/mol) |
|---|---|---|---|
| fluoride | C=[C-]/C=C/c1ccccc1.F | 9.5 | 5.9 |
| methanethiolate | [CH2-]/C(=C/Cc1ccccc1)SC | 10.7 | -1.8 |
| borohydride | B.[CH2-]/C=C/Cc1ccccc1 | 21.4 | 16.6 |
| bromide | C=C=CBr.[CH2-]c1ccccc1 | 81.8 | 73.6 |
| chloride | [CH2-]/C(Cl)=C\Cc1ccccc1 | 31.5 | 26.7 |